Isomers by computed energy, eV (gas phase, no zero-point energy; best shapes found)

isomer,energy
CC(=O)c1cccnc1,0.00
O=CCc1cccnc1,0.37 ± 0.03
c1cncc(C2CO2)c1,1.28 ± 0.03
O=C/C=C1/C=CC=NC1,1.46 ± 0.03

isomer,energy
C=C(C)SCC(=N)OC,0.00
C=C(C)SC/C=N\OC,1.72 ± 0.03
C=CN(CC(C)=S)OC,2.24 ± 0.03
C=C(C)SC[C]NOC,3.47 ± 0.03

isomer,energy
CC(=O)OC(C)(CCl)C(C)C,0.00
CC(C)[C@@]1(C)CO[C@](C)(Cl)O1,0.34 ± 0.03
CC(C)=C(C)COC(C)(O)Cl,1.00 ± 0.03
C=C(Cl)OC(C)(CO)C(C)C,1.54 ± 0.03

isomer,energy
CC1=CC(C)=C2CC1(C)CS2,0.00
CC1=C[C@@H](C)C2=C[C@@]1(C)CS2,0.62 ± 0.03
CC1=C[C@@H](C)C2=[S+][CH-][C@]1(C)C2,1.07 ± 0.09